Easiest reactions found, calculated (electronic energies, gas phase; reactants and products apart; closed-shell steps only; from a machine-learned potential)

reaction, barrier, reaction energy (kcal/mol)
C/C(O)=C\OC(C)C(C)C -> C=CC(C)C.CC(O)C=O | 48.0 ± 0.4 | 9.3 ± 0.4
C/C(O)=C\OC(C)C(C)C -> C=C=COC(C)C(C)C.O | 82.5 ± 0.4 | 28.6 ± 0.4
N#CC(O)(CCl)OC(F)(F)F -> N#CC(=O)CCl.OC(F)(F)F | 48.5 ± 0.8 | 7.5 ± 0.8
N#CC(O)(CCl)OC(F)(F)F -> N#CC(O)(Cl)COC(F)(F)F | 60.2 ± 0.8 | 2.9 ± 0.8
N#CC(O)(CCl)OC(F)(F)F -> O=C(CCl)OC(F)(F)F.[C-]#[NH+] | 61.2 ± 0.8 | 18.9 ± 0.8
N#CC(O)(CCl)OC(F)(F)F -> CCl.N#CC(=O)OC(F)(F)F | 98.9 ± 0.8 | 9.6 ± 0.8
C=CC(=O)CF.O=CO -> C=CC(O)(CF)OC=O | 12.7 ± 0.6 | -7.4 ± 0.6
C=CC(=O)CF.O=CO -> O=COC/C=C(\O)CF | 29.1 ± 0.6 | -5.9 ± 0.6
C=CC(=O)CF.O=CO -> O=COCCC(=O)CF | 35.9 ± 0.6 | -15.1 ± 0.6
C=CC(=O)CF.O=CO -> C=C/C(=C/F)OC(O)O | 41.1 ± 0.6 | 10.5 ± 0.6
C=NC1=CB1 -> B=CC1=NC1 | 56.6 ± 0.3 | 33.6 ± 0.3
C=NC1=CB1 -> B=C=C=NC | 90.4 ± 0.3 | 6.2 ± 0.3
C=NC1=CB1 -> BC#C.C#N | 91.6 ± 0.4 | 16.4 ± 0.3
C=NC1=CB1 -> C/N=C1B=C\1 | 95.6 ± 0.6 | 43.9 ± 0.3
CCC(Br)B(C)N -> CCC(C)B(N)Br | 50.6 ± 0.5 | -17.8 ± 0.5
CCC(Br)B(C)N -> Br.C/C=C/B(C)N | 50.7 ± 0.5 | 21.0 ± 0.6
CCC(Br)B(C)N -> Br.C/C=C\B(C)N | 56.0 ± 0.5 | 22.2 ± 0.6
CCC(Br)B(C)N -> CB(N)C(C)CBr | 66.1 ± 0.5 | 3.2 ± 0.5
CCC(Br)B(C)N -> C.CCC(Br)B=N | 82.5 ± 0.5 | 36.5 ± 0.5
CCC(Br)B(C)N -> CB=N.CCCBr | 85.8 ± 0.5 | 33.6 ± 0.5
C/C(CCC(C)N)=C(\F)Cl -> C[C@@H]1CC[C@](C)([C-](F)Cl)[NH2+]1 | 50.1 ± 0.8 | 41.8 ± 0.7
C/C(CCC(C)N)=C(\F)Cl -> C/C=C/C/C(C)=C(/F)Cl.N | 74.2 ± 0.7 | 14.8 ± 0.7
C/C(CCC(C)N)=C(\F)Cl -> C=CCC/C(C)=C(/F)Cl.N | 78.3 ± 0.7 | 17.6 ± 0.7
C/C(CCC(C)N)=C(\F)Cl -> C=CN.CC/C(C)=C(/F)Cl | 106.6 ± 0.8 | 21.2 ± 0.7